Computed reactions, easiest found (electronic energies, gas phase; machine-learned potential, ±0.018 eV)

OC1=NC(O)C1
- C=C(O)/N=C/O: barrier 1.10 eV, ΔE -0.31 eV  (ring opening)
- C=C(O)/N=C\O: barrier 1.78 eV, ΔE -0.26 eV  (ring opening)
- O=C1CC(O)N1: barrier 2.09 eV, ΔE -0.71 eV  ([1,3] hydrogen shift)
- N=C(O)CC=O: barrier 2.45 eV, ΔE -0.69 eV
- OC1(O)CC=N1: barrier 3.06 eV, ΔE 0.24 eV  ([1,3] shift of a group)
- CC(O)N=C=O: barrier 3.20 eV, ΔE -1.05 eV